Reactions found by calculation (electronic energies, gas phase; reactants and products apart; machine-learned potential)

CN(O)[NH:4]C#[CH:3].C[C:1]1=[C:2](C)P1 → CN(O)[N:4]=C=[CH:3][C@:1]1(C)P[C@H:2]1C (addition): broken N4–H5; formed C1–C3, C2–H5; activation energy 28 ± 1 kcal/mol, reaction energy -51 ± 1 kcal/mol

* * *

C[N:1]1C=C[CH:2]1[SiH3] → C/[N:1]=C/C=[CH:2]\[SiH3] (ring opening): broken N1–C2; activation energy 27 ± 1 kcal/mol, reaction energy -22 ± 1 kcal/mol

C[N:1]1C=C[CH:2]1[SiH3] → C/[N:1]=C/C=[CH:2]/[SiH3] (ring opening): broken N1–C2; activation energy 28 ± 1 kcal/mol, reaction energy -23 ± 1 kcal/mol

CN1C=[CH:1][CH:2]1[SiH3:3] → C[N+]1=C[CH:1]([SiH3:3])[CH-:2]1 ([1,2] shift of a group): broken C2–Si3; formed C1–Si3; activation energy 29 ± 1 kcal/mol, reaction energy 24 ± 1 kcal/mol

C[N:1]1C=C[CH:2]1[SiH3] → C/[N:1]=C\C=[CH:2]/[SiH3] (ring opening): broken N1–C2; activation energy 38 ± 1 kcal/mol, reaction energy -17 ± 1 kcal/mol

[SiH3][CH:3]1C=C[N:2]1[CH3:1] → [CH4:1].[SiH3][C:3]1=CC=[N:2]1 (loss of methane): broken C1–N2, C3–H4; formed C1–H4; activation energy 80 ± 2 kcal/mol, reaction energy 39 ± 1 kcal/mol

* * *

O=C(F)C(=O)[N:1]1C=C[CH2:2]1 → O=C(F)C(=O)/[N:1]=C/C=[CH2:2] (ring opening): broken N1–C2; activation energy 35 ± 1 kcal/mol, reaction energy -10 ± 1 kcal/mol

O=C(F)C(=O)[N:1]1C=C[CH2:2]1 → O=C(F)C(=O)/[N:1]=C\C=[CH2:2] (ring opening): broken N1–C2; activation energy 41 ± 1 kcal/mol, reaction energy -9 ± 1 kcal/mol

O=[C:1]([F:2])[C:3](=O)N1C=CC1 → O=[C:3](N1C=CC1)[F:2].[O+]#[C-:1] (loss of carbon monoxide): broken C1–F2, C1–C3; formed F2–C3; activation energy 55 ± 1 kcal/mol, reaction energy 2 ± 1 kcal/mol

O=C(N1[CH:3]=C[CH2:4]1)[C:2](F)=[O:1] → O=C1N2[C@H:3](C=[CH:4]2)[C@:2]1(F)[OH:1] (rearrangement): broken C4–H5; formed O1–H5, C2–C3; activation energy 80 ± 1 kcal/mol, reaction energy 30 ± 1 kcal/mol

O=C(F)[C:1](N1[CH:3]=C[CH2:4]1)=[O:2] → O=C(F)[C@@H:1]1N2[C@@H:3](C=[CH:4]2)[O:2]1 (rearrangement): broken C4–H5; formed C1–H5, O2–C3; activation energy 86 ± 1 kcal/mol, reaction energy 35 ± 1 kcal/mol

O=C(F)[C:1](=O)[N:2]1C=C[CH2:3]1 → C1=[N:2][CH:3]=C1.O=C(F)[CH:1]=O (fragmentation): broken C1–N2, C3–H4; formed C1–H4; activation energy 86 ± 1 kcal/mol, reaction energy 70 ± 1 kcal/mol

* * *

C[C:1]([SiH3])([SiH3])[O:2]C=[S:3] → C[C:1]([SiH3])([SiH3])[S:3]C=[O:2] ([1,3] shift of a group): broken C1–O2; formed C1–S3; activation energy 37 ± 1 kcal/mol, reaction energy -17 ± 1 kcal/mol

[SiH3][C:2]([SiH3])([CH3:1])[O:3]C=[S:4] → C(=[O:3])[SH:4].[SiH3][C:2]([SiH3])=[CH2:1] (fragmentation): broken C1–H5, C2–O3; formed S4–H5; activation energy 37 ± 1 kcal/mol, reaction energy 8 ± 1 kcal/mol

C[C:1]([SiH3])([SiH3:2])[O:3]C=[S:4] → C(=[O:3])[SH:4].C[C:1]([SiH3])=[SiH2:2] (fragmentation): broken C1–O3, Si2–H5; formed S4–H5; activation energy 49 ± 1 kcal/mol, reaction energy 22 ± 1 kcal/mol

[SiH3][C:2]([SiH3])([CH3:1])[O:3]C=S → S=C[OH:3].[SiH3][C:2]([SiH3])=[CH2:1] (fragmentation): broken C1–H4, C2–O3; formed O3–H4; activation energy 57 ± 1 kcal/mol, reaction energy 9 ± 1 kcal/mol